Computed reactant, transition state and product (gas phase, electronic energies; ±0.7 kcal/mol)

CCC1(C)CO[SiH2]CO1 → CC[C@@]1(C)CO[Si@H](C)O1

23
reactant, positions in Å
C 1.569 -2.141 -0.746
C 1.565 -0.774 -0.074
C 0.247 -0.005 -0.119
C -0.155 0.345 -1.545
C -0.849 -0.803 0.587
O -2.071 -0.082 0.701
Si -2.006 1.390 1.427
C -0.474 2.188 0.700
O 0.551 1.180 0.639
H 1.328 -2.074 -1.806
H 0.862 -2.828 -0.283
H 2.557 -2.589 -0.665
H 2.320 -0.132 -0.532
H 1.841 -0.874 0.977
H -1.124 0.840 -1.583
H 0.596 0.996 -1.988
H -0.231 -0.559 -2.144
H -0.487 -1.084 1.582
H -1.070 -1.712 0.029
H -3.266 2.091 1.128
H -1.830 1.245 2.889
H -0.066 2.971 1.339
H -0.643 2.632 -0.286

23
transition state, 57.0 kcal/mol above the reactant
C 1.598 -2.284 -0.414
C 1.517 -0.901 0.224
C 0.223 -0.152 -0.069
C 0.111 0.249 -1.532
C -1.025 -0.937 0.380
O -2.037 0.002 0.696
Si -1.441 1.417 1.326
C -1.038 2.836 0.271
O 0.201 1.018 0.754
H 1.570 -2.233 -1.502
H 0.779 -2.924 -0.088
H 2.528 -2.775 -0.134
H 2.351 -0.282 -0.107
H 1.599 -0.990 1.308
H -0.869 0.685 -1.731
H 0.883 0.979 -1.775
H 0.227 -0.615 -2.186
H -0.787 -1.537 1.264
H -1.393 -1.598 -0.404
H -2.844 2.151 1.389
H -1.125 1.524 2.764
H -0.633 3.796 0.590
H -1.236 2.788 -0.798

23
product, -51.1 kcal/mol relative to the reactant
C 1.631 -2.404 -0.358
C 1.595 -1.019 0.278
C 0.351 -0.212 -0.057
C 0.296 0.196 -1.520
C -0.943 -0.939 0.363
O -1.917 0.055 0.676
Si -1.137 1.403 1.217
C -1.822 2.927 0.436
O 0.385 0.989 0.743
H 1.609 -2.350 -1.446
H 0.789 -3.015 -0.034
H 2.543 -2.925 -0.074
H 2.466 -0.438 -0.030
H 1.642 -1.109 1.364
H -0.626 0.740 -1.726
H 1.140 0.845 -1.751
H 0.329 -0.673 -2.176
H -0.757 -1.562 1.241
H -1.331 -1.564 -0.440
H -2.864 3.060 0.726
H -1.179 1.535 2.687
H -1.270 3.810 0.761
H -1.771 2.869 -0.651

Changing bonds at start, saddle and product (Å; atoms numbered as listed): Si7-H20 1.47, 1.58, 2.44; C8-O9 1.44, 2.25, 2.95; Si7-O9 2.68, 1.79, 1.65; C8-H20 2.83, 2.23, 1.09


C[C@@H]1CC[C@H](C)/C(=C/Br)O1 → C=CCCC(C)C(=O)CBr

23
reactant, positions in Å
C 1.280 1.353 1.456
C 1.520 0.911 0.024
C 0.528 1.486 -0.974
C -0.851 0.863 -0.804
C -0.756 -0.664 -0.867
C -2.113 -1.315 -0.658
C 0.308 -1.124 0.094
C 0.141 -2.102 0.987
Br 1.504 -2.643 2.161
O 1.529 -0.529 -0.047
H 1.361 2.438 1.533
H 2.018 0.896 2.112
H 0.291 1.057 1.805
H 2.532 1.182 -0.270
H 0.892 1.281 -1.983
H 0.487 2.570 -0.855
H -1.525 1.216 -1.585
H -1.292 1.154 0.153
H -0.385 -0.925 -1.865
H -2.827 -0.906 -1.372
H -2.073 -2.393 -0.805
H -2.490 -1.116 0.345
H -0.772 -2.662 1.077

23
transition state, 49.1 kcal/mol above the reactant
C 1.188 0.853 1.555
C 1.642 1.011 0.240
C 0.744 1.584 -0.819
C -0.675 1.003 -0.775
C -0.759 -0.514 -1.029
C -2.165 -1.030 -0.767
C 0.350 -1.193 -0.242
C 0.104 -1.664 1.060
Br 1.452 -2.658 1.951
O 1.522 -0.941 -0.616
H 1.933 0.698 2.324
H 0.342 1.465 1.854
H 0.535 -0.280 1.494
H 2.689 0.891 0.015
H 0.681 2.667 -0.672
H 1.187 1.412 -1.798
H -1.134 1.220 0.194
H -1.287 1.511 -1.522
H -0.494 -0.692 -2.074
H -2.489 -0.800 0.248
H -2.224 -2.108 -0.907
H -2.872 -0.559 -1.449
H -0.890 -1.922 1.393

23
product, 6.3 kcal/mol relative to the reactant
C 1.680 1.836 1.713
C 1.523 1.234 0.535
C 0.548 1.698 -0.508
C -0.756 0.891 -0.550
C -0.644 -0.518 -1.138
C -2.019 -1.188 -1.184
C 0.350 -1.407 -0.409
C 0.028 -1.714 1.045
Br 1.504 -2.510 1.986
O 1.315 -1.868 -0.969
H 2.377 1.460 2.448
H 1.118 2.725 1.968
H -0.246 -0.810 1.580
H 2.117 0.354 0.315
H 0.296 2.741 -0.306
H 1.014 1.666 -1.495
H -1.185 0.848 0.455
H -1.478 1.430 -1.168
H -0.249 -0.443 -2.152
H -2.471 -1.237 -0.193
H -1.956 -2.199 -1.585
H -2.687 -0.611 -1.821
H -0.800 -2.420 1.090

Changing bonds at start, saddle and product (Å; atoms numbered as listed): C1-H13 1.09, 1.31, 3.28; C2-O10 1.44, 2.14, 3.45; C8-H13 3.27, 1.51, 1.09